[R]COS(=O)(=O)[O-]: computed barriers against R (gas phase, electronic energies; closed-shell steps only; lowest routes found; from a machine-learned potential, ±0.6 kcal/mol)

R = methylthio: CSCOS(=O)(=O)[O-] → CSC=O.O=S([O-])O

barrier, kcal/mol
O=S(=O)([O-])OCF → O=CF.O=S([O-])O: 73.5
CSCOS(=O)(=O)[O-] → CSC=O.O=S([O-])O: 72.5
O=S(=O)([O-])OCB(O)O → O=CB(O)O.O=S([O-])O: 83.4
NCCOS(=O)(=O)[O-] → NCC=O.O=S([O-])O: 77.0
COS(=O)(=O)[O-] → C=O.O=S([O-])O: 77.7